[1,2] shift of a group: 6 computed examples (gas phase, no zero-point energy; closed-shell steps only)

reaction energy, barrier in eV
O=C(F)C1=NOCCC1=O → O=C(F)[N+]1=C=C([O-])CCO1: 1.88 ± 0.03, 3.01 ± 0.03
CS[C@H]1C[C@H]2SCS[C@H]21 → [CH2-][S+]1SC2C(SC)CC21: 2.00 ± 0.03, 3.18 ± 0.09
CCC(C)(OC)ONC → CCC(C)(OC)[NH+](C)[O-]: 0.71 ± 0.03, 2.73 ± 0.09
CN(C)CON → CN(C)C[NH2+][O-]: 0.79 ± 0.02, 2.37 ± 0.09
N#C[C-]1C=CC(N)(C2=CCC2)C=C1 → N#Cc1ccc(C2(N)[CH-]CC2)cc1: 0.45 ± 0.04, 1.19 ± 0.04
CC(=O)C#CO[Si]1(O)CC1 → CC([C]O[Si]1(O)CC1)=C=O: 0.61 ± 0.03, 2.63 ± 0.03